Lowest calculated barriers found (gas phase, electronic energies; reactants and products apart; from a machine-learned potential)

{
  "reactant": "B[C@H]1O[C@H]1CC.Cn1occoo1",
  "reactions_kcal_mol": [
    {
      "product": "CC[C@@H]1O[C@@H]1[BH2-]/[O+]=C/C=O.CN=O",
      "reaction_energy": -77.4,
      "barrier": 0.5,
      "error": 0.9
    }
  ]
}


{
  "reactant": "CO[C@H](C)[C@](N)(O)[SiH3]",
  "reactions_kcal_mol": [
    {
      "product": "C/C=C(/N)O.CO[SiH3]",
      "reaction_energy": -11.8,
      "barrier": 39.6,
      "error": 0.6
    },
    {
      "product": "COC(C)C(=O)[SiH3].N",
      "reaction_energy": 10.9,
      "barrier": 44.0,
      "error": 0.6,
      "type": "loss of ammonia"
    },
    {
      "product": "COC(C)C(=N)[SiH3].O",
      "reaction_energy": 11.3,
      "barrier": 55.4,
      "error": 0.6,
      "type": "loss of water"
    },
    {
      "product": "C=CC(N)(O)[SiH3].CO",
      "reaction_energy": 21.3,
      "barrier": 70.3,
      "error": 0.6,
      "type": "loss of methanol"
    }
  ]
}


{
  "reactant": "ClC#CC#COC1=CCO1",
  "reactions_kcal_mol": [
    {
      "product": "C=CC(=O)OC#CC#CCl",
      "reaction_energy": -41.5,
      "barrier": 22.9,
      "error": 0.7,
      "type": "ring opening"
    },
    {
      "product": "C#COC#CC#CCl.C=O",
      "reaction_energy": 38.3,
      "barrier": 85.4,
      "error": 0.7,
      "type": "retro-[2+2] cycloaddition"
    }
  ]
}


{
  "reactant": "CC(Cl)C(=O)CCN",
  "reactions_kcal_mol": [
    {
      "product": "C=C(O)C(C)Cl.C=N",
      "reaction_energy": 33.1,
      "barrier": 43.6,
      "error": 0.6
    },
    {
      "product": "CC(Cl)/C(O)=C/CN",
      "reaction_energy": 6.1,
      "barrier": 49.1,
      "error": 0.6
    },
    {
      "product": "C[C@H](Cl)[C@@]1(O)CCN1",
      "reaction_energy": 12.9,
      "barrier": 52.6,
      "error": 0.6
    },
    {
      "product": "C=CC(=O)C(C)Cl.N",
      "reaction_energy": 15.7,
      "barrier": 58.0,
      "error": 0.6,
      "type": "loss of ammonia"
    },
    {
      "product": "C=CC(=O)CCN.Cl",
      "reaction_energy": 18.3,
      "barrier": 59.9,
      "error": 0.6,
      "type": "loss of hydrogen chloride"
    },
    {
      "product": "C/C(Cl)=C(\\O)CCN",
      "reaction_energy": 6.3,
      "barrier": 69.1,
      "error": 0.6,
      "type": "[1,3] hydrogen shift"
    },
    {
      "product": "CC(Cl)/C(O)=C\\CN",
      "reaction_energy": 12.7,
      "barrier": 72.8,
      "error": 0.6,
      "type": "[1,3] hydrogen shift"
    },
    {
      "product": "CC(CCN)C(=O)Cl",
      "reaction_energy": -5.9,
      "barrier": 78.9,
      "error": 0.6
    },
    {
      "product": "C=N.CC(=O)C(C)Cl",
      "reaction_energy": 22.6,
      "barrier": 99.9,
      "error": 0.6
    }
  ]
}


{
  "reactant": "CC#CC(O)CN",
  "reactions_kcal_mol": [
    {
      "product": "C=N.CC=C=CO",
      "reaction_energy": 26.8,
      "barrier": 53.9,
      "error": 0.5
    },
    {
      "product": "CC(O)=C=CCN",
      "reaction_energy": 1.1,
      "barrier": 65.5,
      "error": 0.5,
      "type": "[1,3] shift of a group"
    },
    {
      "product": "C=C=C=CCN.O",
      "reaction_energy": 24.7,
      "barrier": 75.0,
      "error": 0.5,
      "type": "loss of water"
    },
    {
      "product": "CC1C=C(O)CN1",
      "reaction_energy": -22.9,
      "barrier": 77.5,
      "error": 0.5
    },
    {
      "product": "C/C=C1/OC1CN",
      "reaction_energy": 7.6,
      "barrier": 77.5,
      "error": 0.5
    },
    {
      "product": "C#CC.NCC=O",
      "reaction_energy": 17.2,
      "barrier": 83.0,
      "error": 0.5
    },
    {
      "product": "CC1=CC(O)CN1",
      "reaction_energy": -27.9,
      "barrier": 84.0,
      "error": 0.5
    }
  ]
}


{
  "reactant": "COC(=C=S)OC=O",
  "reactions_kcal_mol": [
    {
      "product": "C=[O+]/C(=C/[S-])OC=O",
      "reaction_energy": 23.0,
      "barrier": 37.3,
      "error": 2.1,
      "type": "[1,4] hydrogen shift"
    },
    {
      "product": "CO/C(=C\\[S-])OC#[O+]",
      "reaction_energy": 30.3,
      "barrier": 43.1,
      "error": 2.1,
      "type": "[1,4] hydrogen shift"
    },
    {
      "product": "COC#CSOC=O",
      "reaction_energy": 20.8,
      "barrier": 45.1,
      "error": 0.6,
      "type": "[3,3] sigmatropic shift"
    },
    {
      "product": "COC=O.O=C=C=S",
      "reaction_energy": 13.7,
      "barrier": 48.3,
      "error": 2.2
    },
    {
      "product": "COC#CS.O=C=O",
      "reaction_energy": -9.1,
      "barrier": 51.2,
      "error": 0.6,
      "type": "loss of carbon dioxide"
    }
  ]
}